[1,3] hydrogen shift, calculated (gas phase, no zero-point energy; closed-shell steps only; machine-learned potential)

reaction energy, barrier in kcal/mol
COC1CN=N[B-]12[NH2+]C2(O)Cl | COC1CN=N[B-]12NC2([OH2+])Cl | +34.2 ± 0.8 | 44.1 ± 0.8
C=[B-](C#[O+])C(N)=O | C=[B-](C#[O+])C(=N)O | +12.5 ± 0.5 | 45.9 ± 0.5
C=C(O)C1=CN(C)CC1 | CC(=O)C1=CN(C)CC1 | -13.2 ± 0.6 | 51.8 ± 0.6
C[BH-](C)[NH+]1CC1N(C)C | C[BH-](C)N1CC1[NH+](C)C | +25.4 ± 0.6 | 44.2 ± 0.6
S=NCC1CCCNS1 | S/N=C/C1CCCNS1 | -17.9 ± 2.1 | 55.0 ± 2.1
O=C1CCC(F)BO1 | OC1=CCC(F)BO1 | +18.8 ± 0.6 | 74.9 ± 0.6
OC1C=C(Cl)[C]N1 | [OH2+]C1C=C(Cl)[C-]=N1 | +67.1 ± 0.5 | 67.8 ± 0.5
CC(C=S)N(C)C | C/C(=C\S)N(C)C | -5.4 ± 0.5 | 59.6 ± 0.5
CN(C)C#CC(=O)P | CN(C)C#CC(O)=P | +5.6 ± 0.6 | 43.2 ± 0.6
[NH2+]=C(O)CO | N=C([OH2+])CO | +44.3 ± 0.3 | 64.9 ± 0.4
CCC(=S)C(F)Cl | CC/C(S)=C(\F)Cl | +3.8 ± 0.5 | 63.6 ± 0.5
CC1=C(O)N(C)CS1 | CC1=C([O-])[NH+](C)CS1 | +14.1 ± 0.6 | 41.0 ± 0.6
S[C@@H]1CN2CCC[C@@H]2N1 | [S-][C@@H]1CN2CCC[C@@H]2[NH2+]1 | +17.2 ± 0.6 | 31.3 ± 0.6
C=C(C#N)CC(N)C(C)C | C/C(C#N)=C/C(N)C(C)C | -3.2 ± 0.7 | 80.7 ± 0.7
CC/C(P)=N\P | CCC(=P)NP | -6.9 ± 0.4 | 40.7 ± 0.5